[1,3] shift of a group, calculated barrier and reaction energy (gas phase, no zero-point energy; closed-shell steps only; machine-learned potential)

barrier, reaction energy in kJ/mol
C=CC(C)(F)N=C=S | C=C/C(C)=N/C(F)=S | 212 ± 2 | 35 ± 2
C[Si]1(C)SC1C(Br)=C=O | C[Si]1(C)C=C(Br)C(=O)S1 | 89 ± 3 | -162 ± 3
CN(C=O)CS | CO/C=N/CS | 314 ± 2 | 80 ± 2
C/C=C1\B[C@H](O)C[C@]1(Cl)CC | CCC1=C([C@H](C)Cl)B[C@H](O)C1 | 170 ± 3 | -17 ± 3
C/C(O)=C(/N)OP | CC(O)(P)C(N)=O | 140 ± 2 | -85 ± 2
CN(C=O)CC(F)F | C/N=C/OCC(F)F | 311 ± 2 | 79 ± 2
O=C1CC=C1OC(=S)Cl | O=C1CC(C(=S)Cl)C1=O | 267 ± 3 | -54 ± 3
O=c1ccn([N+](=O)[O-])cc1 | O=C1/C=C\N=[N+](/[O-])O/C=C\1 | 333 ± 3 | 204 ± 3
CN(C=O)CS | C/N=C/OCS | 298 ± 2 | 73 ± 2
C=CCCCS/C=N/C=S | C=CCCCN(C=S)C=S | 221 ± 3 | -50 ± 3
CCN/C=C1\CCON1 | CCNC1OCCC1=N | 130 ± 9 | -175 ± 3
C[C@H]1C=C[C@H](C)N1O | C/C=C\[C@H]1[C@H](C)N1O | 250 ± 9 | 92 ± 2
O=CN(CCl)CC(F)F | C=[N+](CC(F)F)C([O-])Cl | 179 ± 3 | 149 ± 3
C=C=C(OCC)N(C)CN | C=C(C)/C(=N/CN)OCC | 317 ± 3 | -120 ± 3
C/C(O)=C(/N)OP | C/C(O)=C(\[O-])[NH2+]P | 156 ± 2 | 117 ± 2